[R]C(C=C)SC=C ([3,3] sigmatropic shift): computed barriers against R (electronic energies, gas phase; lowest routes found; ±0.6 kcal/mol)

R = ethyl: C=CSC(C=C)CC → CC/C=C/CCC=S

R,barrier / kcal/mol,reaction energy / kcal/mol
trifluoromethyl,30,-5
methoxymethyl,31,-3
trimethylsilyl,24,-2
aminomethyl,24,-3
vinyl,26,-8
methylthio,28,-5
propargyl,30,-4
methoxy,27,-6
phenyl,27,-6
chloro,31,-4
phenoxy,27,-5
difluoromethyl,24,-4
oxiranyl,29,-4
bromo,26,-3
4-methylphenyl,27,-6
tert-butyl,29,-4
fluoromethyl,25,-3
ethyl,30,-3
chloromethyl,24,-4
trifluoromethoxy,30,-4
H,24,-2
ethynyl,28,-7
2-furyl,25,-8
methyl,23,-3
4-fluorophenyl,27,-6
2-hydroxyethyl,23,-4
carboxy,27,-7
dimethylphosphino,24,-4
4-aminophenyl,21,-6
dimethylamino,20,-7
4-pyridyl,21,-6
2-oxopropyl,23,-4
mercapto,25,-5
fluoro,26,-2
formyl,27,-7
acetamido,28,-5
carboxymethyl,30,-3
isopropyl,23,-3
allyl,30,-3
methoxycarbonyl,27,-6